Lowest calculated barriers found (gas phase, electronic energies; products apart; closed-shell steps only; from a machine-learned potential)

CCN(C)C(C)=C=O

| product | barrier (kJ/mol) | reaction energy (kJ/mol) |
|---|---|---|
| CN1CC[C@H]2O[C@]21C | 211 ± 9 | -47 ± 2 |
| C/N=C(/C)C=O.C=C | 225 ± 3 | 51 ± 2 |
| CC/N=C(\C)C(C)=O | 290 ± 2 | -111 ± 2 |
| CC1=C(O)CCN1C | 292 ± 2 | -73 ± 2 |

COC(N)CC(=O)O[SiH3]

| product | barrier (kJ/mol) | reaction energy (kJ/mol) |
|---|---|---|
| COC1CC(=O)N1.O[SiH3] | 243 ± 3 | 98 ± 3 |
| CO.N=CCC(=O)O[SiH3] | 267 ± 3 | 78 ± 3 |
| C=O.N=CCC(=O)O[SiH3].[H][H] | 310 ± 3 | 200 ± 3 |

C=C(ONCN)/C(F)=N\S

| product | barrier (kJ/mol) | reaction energy (kJ/mol) |
|---|---|---|
| CC(=O)/C(F)=N\S.N=CN | 130 ± 3 | -183 ± 3 |

C=C=C1[SiH2]CSC1=S

| product | barrier (kJ/mol) | reaction energy (kJ/mol) |
|---|---|---|
| C=C1SC2=C1[SiH2]CS2 | 101 ± 2 | -7 ± 2 |
| C#CC1=C(S)SC[SiH2]1 | 133 ± 2 | 21 ± 2 |
| C=C=C(C=S)[SiH2]C=S | 311 ± 9 | 114 ± 2 |